Calculated reactions, lowest barriers found (electronic energies, gas phase; products apart; closed-shell steps only)

CC(=O)c1cccnc1CO

| product | barrier (eV) | reaction energy (eV) | kind |
|---|---|---|---|
| CC1(O)OCc2ncccc21 | 1.73 ± 0.03 | -0.08 ± 0.03 |  |
| C=C(O)c1cccnc1CO | 3.09 ± 0.03 | 0.52 ± 0.03 | [1,3] hydrogen shift |
| C=C=O.OCc1ccccn1 | 3.62 ± 0.04 | 1.24 ± 0.03 | loss of ketene |
| CC(=O)[C@@H]1C=CC=N[C@]12CO2 | 3.62 ± 0.03 | 1.89 ± 0.03 |  |
| C.O=C=c1cccn/c1=C/O | 4.09 ± 0.03 | 1.97 ± 0.03 | loss of methane |
| C=O.CC(=O)c1cccnc1 | 4.68 ± 0.03 | 0.93 ± 0.03 | loss of formaldehyde |

* * *

N#Cc1cccnc1C(=O)N=[N+]=[N-]

| product | barrier (eV) | reaction energy (eV) | kind |
|---|---|---|---|
| N#Cc1cccnc1-c1nnno1 | 0.88 ± 0.04 | 0.62 ± 0.04 | ring closure (ring of 5) |
| N#Cc1cccnc1N=C=O.N#N | 1.21 ± 0.04 | -2.73 ± 0.04 | loss of nitrogen |
| N#CC1=CC=C[N+]2=NC([O-])=C12.N#N | 1.61 ± 0.04 | 0.15 ± 0.04 | loss of nitrogen |
| N#CC1(N=[N+]=[N-])C=CC=NC1=C=O | 2.57 ± 0.04 | 2.20 ± 0.04 | [3,3] sigmatropic shift |

* * *

C#Cc1ncccc1CF

| product | barrier (eV) | reaction energy (eV) | kind |
|---|---|---|---|
| C=C=c1nccc/c1=C\F | 2.39 ± 0.03 | 1.03 ± 0.03 | [1,5] hydrogen shift |
| C#CC1=NC=C=CC1CF | 4.99 ± 0.03 | 3.32 ± 0.03 |  |

* * *

O=C(O)c1ncccc1C(F)(F)F

| product | barrier (eV) | reaction energy (eV) | kind |
|---|---|---|---|
| O=C(O)c1[nH+][c-]ccc1C(F)(F)F | 4.00 ± 0.04 | 1.95 ± 0.04 | [1,2] hydrogen shift |
| O=C(O)C1=NC(F)C=CC1=C(F)F | 4.38 ± 0.04 | 1.85 ± 0.04 | [1,5] shift of a group |
| O=C(O)C1=NC=C=CC1C(F)(F)F | 5.32 ± 0.04 | 3.29 ± 0.04 |  |

* * *

CC(=O)c1cccnc1N[N+](=O)[O-]

| product | barrier (eV) | reaction energy (eV) | kind |
|---|---|---|---|
| CC(=O)c1cccnc1/N=[N+](\[O-])O | 1.77 ± 0.04 | 0.45 ± 0.04 | [1,3] hydrogen shift |
| CC(=O)C1(ON=O)C=CC=NC1=N | 2.30 ± 0.04 | 0.71 ± 0.04 | [2,3] sigmatropic shift |
| CC(=O)c1cccnc1O[N+](=N)[O-] | 2.33 ± 0.04 | 0.66 ± 0.04 | [1,3] shift of a group |
| CC(=O)c1ccc[n+]([O-])c1NN=O | 3.03 ± 0.04 | 0.91 ± 0.04 | [1,4] shift of a group |
| CC(=O)c1ccc#[n+]c1NN([O-])O | 4.85 ± 0.04 | 2.93 ± 0.10 | hydrogen shift |

* * *

CSc1ccccn1

| product | barrier (eV) | reaction energy (eV) | kind |
|---|---|---|---|
| C=[S+]C1=CC=CC[N-]1 | 4.45 ± 0.03 | 3.07 ± 0.09 | [1,5] hydrogen shift |
| CSC1=NC=C=CC1 | 4.92 ± 0.03 | 3.12 ± 0.02 |  |
| C=S.c1ccncc1 | 5.11 ± 0.02 | 1.34 ± 0.02 |  |